Easiest reactions found, calculated (gas phase, no zero-point energy; ±3 kJ/mol)

Reactions of CCC(C)C(/N=C/N)=C(N)N

| product | barrier (kJ/mol) | reaction energy (kJ/mol) |
|---|---|---|
| CC[C@@H](C)C1=N[C@H](N)C1(N)N | 159 | 51 |
| CCC(C)/C(=N/CN)C(=N)N | 173 | 3 |